Easiest reactions found, calculated (electronic energies, gas phase; products apart; machine-learned potential, ±0.5 kcal/mol)

# NC1=C=COCC1
1. N=C1C=COCC1; activation energy 28.6 kcal/mol; energy change -41.1 kcal/mol  ([1,3] hydrogen shift)
2. C#CC(=C)N.C=O; activation energy 37.9 kcal/mol; energy change 13.6 kcal/mol  (retro-[4+2] cycloaddition)
3. C=C.NC#CC=O; activation energy 46.5 kcal/mol; energy change 13.3 kcal/mol  (retro-[4+2] cycloaddition)
4. C#CC(=N)CCO; activation energy 61.6 kcal/mol; energy change -10.9 kcal/mol